Calculated reaction energies (gas phase, no zero-point energy; reactants and products apart; ±0.7 kcal/mol)

Reactant: C=C=C1CNC(=S)C1(C)Cl
Product: C#CC1=C(C)C(=S)NC1.Cl
Reaction energy: 7.6 kcal/mol

Reactant: C=C=C1CNC(=S)C1(C)Cl
Product: C=C=C1CNC(=S)C1=C.Cl
Reaction energy: 14.6 kcal/mol

Reactant: C=C=C1CNC(=S)C1(C)Cl
Product: C=C1SC(=N)C(C)(Cl)C1=C
Reaction energy: -9.6 kcal/mol

Reactant: C=C(C)PCBr.C=C=NC(C)=N
Product: CC(=N)/N=C\CC/C(C)=P/CBr
Reaction energy: -29.6 kcal/mol

Reactant: C=C(C)PCBr.C=C=NC(C)=N
Product: C=C=NC(=C)NC(C)(C)PCBr
Reaction energy: -7.6 kcal/mol

Reactant: C=C(C)PCBr.C=C=NC(C)=N
Product: C#CN(CC(C)PCBr)C(C)=N
Reaction energy: -8.8 kcal/mol

Reactant: FC1ONC1=S.N=C=CC(S)Br
Product: FC1ON=C1S.N=C=CC(S)Br
Reaction energy: 0.8 kcal/mol

Reactant: FC1ONC1=S.N=C=CC(S)Br
Product: N=C1S[C@@]2(NO[C@@H]2F)[C@@H]1[C@@H](S)Br
Reaction energy: -36.4 kcal/mol

Reactant: FC1ONC1=S.N=C=CC(S)Br
Product: F[C@@H]1ON[C@@]1(S)N=C=C[C@H](S)Br
Reaction energy: -13.1 kcal/mol

Reactant: FC1ONC1=S.N=C=CC(S)Br
Product: N=C(CC(S)Br)SC1=C(F)ON1
Reaction energy: -20.8 kcal/mol

Reactant: CC/C=N\C=C(\C)CF
Product: CCC/N=C\C(C)=C\F
Reaction energy: 4.2 kcal/mol

Reactant: CC/C=N\C=C(\C)CF
Product: CC[C@@H]1N=C[C@@]1(C)CF
Reaction energy: 5.7 kcal/mol

Reactant: CC/C=N\C=C(\C)CF
Product: C/C=C\N=C/C(C)CF
Reaction energy: 1.2 kcal/mol

Reactant: CC/C=N\C=C(\C)CF
Product: CC[C@@H]1N=C[C@H](C)[C@H]1F
Reaction energy: -18.8 kcal/mol

Reactant: CC/C=N\C=C(\C)CF
Product: C[C@@H](CF)[C@H]1CCC=N1
Reaction energy: -17.3 kcal/mol